Computed reactions, easiest found (gas phase, no zero-point energy; reactants and products apart; from a machine-learned potential)

Start: CC1NCOS1

| product | reaction energy (kJ/mol) | barrier (kJ/mol) | kind |
|---|---|---|---|
| C=NC(C)SO | 38 ± 2 | 209 ± 9 |  |
| C=CNCOS | 75 ± 2 | 211 ± 2 |  |
| CC(=S)NCO | -95 ± 2 | 296 ± 9 |  |
| C.C1=NCOS1 | 56 ± 2 | 363 ± 9 | loss of methane |

* * *

Start: CN1C2=NN21.C[C@H]1[C@H]2P[C@@]12C

| product | reaction energy (kJ/mol) | barrier (kJ/mol) | kind |
|---|---|---|---|
| C[C@H]1[C@H]2PN(C)C(=[N+]=[N-])[C@@]12C | -507 ± 3 | -2 ± 3 |  |

* * *

Start: CC1=C(S)ON1

| product | reaction energy (kJ/mol) | barrier (kJ/mol) | kind |
|---|---|---|---|
| CC(=N)C(=O)S | -282 ± 2 | 70 ± 2 | ring opening |
| C/C(=C\[S-])[NH+]=O | -90 ± 2 | 180 ± 2 |  |
| CC1[N-]OC1=[SH+] | 123 ± 2 | 200 ± 2 | [1,2] hydrogen shift |